Isomers, calculated energies in kcal/mol (gas phase, no zero-point energy; best shapes found; ±0.6 kcal/mol)

C=CC/C=C(/F)C=S < C=CCC(F)=C=CS < FC1=C2CCCSC12 < C=CCC1=C(F)C1S < C=CC/C([C]F)=C/S < C[C@H]1C[C@]12C(F)=C2S
0.0, 16.2, 21.0, 37.3, 48.9, 51.1

---

COC/[O+]=C(\C)C1CN1 < C=C(OC[OH+]C)C1CN1 < C=C([OH+]COC)C1CN1
0.0, 24.5, 33.1

---

C=C1C(=O)CC=C1F < O=C=C1CC=C(F)C1 < C/C=C(/F)C=C=C=O < C=CC(=C=C=O)CF < C=CC1(F)CC1=C=O < O=C1C[C@H]2[C@@]3(F)C[C@@]123 < C=C=C(F)CC#CO
0.0, 11.6, 35.4, 37.7, 42.9, 58.3, 73.2

---

CCC(=O)C1(Cl)CNNS1 < CCC(=O)C(S)(Cl)/C=N/N < CCC(=O)C(S)(Cl)CN=N < CCC(O)(Cl)C(=S)CN=N < C/C=C1\ONNCC1(S)Cl
0.0, 1.9, 6.5, 11.1, 38.9

---

C/C=C1\CCNN=C1C < CCC1=C(C)N=NCC1 < C=N/N=C(C)\C(C)=C\C < C=C/C(=C\C)C(C)N=N
0.0, 10.1, 19.8, 27.1

---

C[C@]1(N)CC(=O)[C@@H](O)N1 < C[C@]1(N)CC(=O)[C@H](O)N1 < CC(N)(N)CC(=O)C=O < CC(N)(N)/C=C(/O)C=O < C[C@]1(N)C=C([O-])[C@H](O)[NH2+]1
0.0, 1.4, 9.8, 16.0, 28.8

---

N=C1SNNC1ON < N#CC(NNS)ON < NOC1=C(N)SNN1
0.0, 4.0, 8.2

---

C[C@H]1C[C@@H]2CCOP2C1=O < C=C[C@H]1C[C@H](C)C(=O)P1O < C[C@H]1C[C@H](CC=O)PC1=O < C/C=C/CC(C)C(=O)P=O < CC1C/C=C/CO/P=C/1O < CC1/C=C/CCO/P=C/1O
0.0, 7.5, 15.8, 24.6, 43.7, 74.5

---

CC(=O)C(O)(O)F < CC(O)(O)C(=O)F < C=C(O)C(O)(O)F
0.0, 0.2, 13.1

---

C/N=C(\C)C1=CC(O)SC1 < CC1=NC[C@]12CS[C@H](O)C2 < C=N/C(C)=C1/CSC(O)C1 < C=NC(C)C(=C)CSC=O < C=N/C(C)=C(/CS)CC=O
0.0, 5.6, 5.9, 12.9, 14.8